Reactions found by calculation (electronic energies, gas phase; products apart; machine-learned potential)

CC(C)SC(=[NH:1])[OH:2]>>CC(C)SC([NH2:1])=[O:2]
broken O2-H3; formed N1-H3
activation energy 32.0 ± 0.5 kcal/mol   ΔE = -16.0 ± 0.5 kcal/mol

CC(C)[S:1][C:2](=N)[OH:3]>>CC(C)[SH:1].N=[C:2]=[O:3]
broken S1-C2, O3-H4; formed S1-H4
activation energy 45.6 ± 0.5 kcal/mol   ΔE = 3.2 ± 0.5 kcal/mol

C[CH:2]([CH3:1])[S:3]C(O)=[NH:4]>>C[CH:2]=[CH2:1].OC(=[S:3])[NH2:4]
broken C1-H5, C2-S3; formed N4-H5
activation energy 51.9 ± 0.5 kcal/mol   ΔE = 11.7 ± 0.5 kcal/mol

CC(C)S[C:1](=[NH:2])[OH:3]>>CC(C)S[C:1]#[N:2].[OH2:3]
broken C1-O3, N2-H4; formed O3-H4
activation energy 64.8 ± 0.5 kcal/mol   ΔE = 9.8 ± 0.5 kcal/mol

C[CH:1](C)[S:2]C(O)=[NH:3]>>C[CH:1](C)[NH:3]C(O)=[S:2]
broken C1-S2; formed C1-N3
activation energy 71.5 ± 2.1 kcal/mol   ΔE = -11.3 ± 0.5 kcal/mol